Computed reactions, easiest found (gas phase, electronic energies; reactants and products apart; closed-shell steps only)

**CSC(C)B(C)O**
* C=CSC.CBO, Ea = 2.53 ± 0.02 eV, energy change 1.46 ± 0.02 eV
* CB=O.CCSC, Ea = 2.88 ± 0.02 eV, energy change 0.48 ± 0.02 eV
* C=CB(C)O.CS, Ea = 3.07 ± 0.02 eV, energy change 1.06 ± 0.02 eV
* CCSCB(C)O, Ea = 3.93 ± 0.02 eV, energy change 0.00 ± 0.02 eV


**CS(=O)(=O)C[S-]**
* CSCS(=O)[O-], Ea = 2.15 ± 0.02 eV, energy change 0.05 ± 0.02 eV
* CS(=O)([O-])=CS, Ea = 2.34 ± 0.02 eV, energy change 1.02 ± 0.02 eV
* CS(=O)(O)=C[S-], Ea = 2.97 ± 0.02 eV, energy change 2.11 ± 0.02 eV


**C[C@@]1(C=O)N[C@@H]2C[C@H]1S2**
* C[C@@]1(C=O)[NH+]=CC[C@H]1[S-], Ea = 0.78 ± 0.03 eV, energy change 0.74 ± 0.03 eV
* C[C@@]1(C=O)N=CC[C@H]1S, Ea = 2.01 ± 0.09 eV, energy change -0.61 ± 0.03 eV
* C=CC(C)(C=O)NC=S, Ea = 2.34 ± 0.09 eV, energy change -0.11 ± 0.03 eV


**CC#CCOC(C)N**
* C=C=CC.CC(N)=O, Ea = 2.01 ± 0.03 eV, energy change -0.51 ± 0.02 eV
* CC#CCO.CC=N, Ea = 2.38 ± 0.02 eV, energy change 0.74 ± 0.02 eV
* CC1=CCOC(C)N1, Ea = 3.45 ± 0.02 eV, energy change -1.38 ± 0.02 eV
* C=C=C(C)C.NC=O, Ea = 3.78 ± 0.02 eV, energy change -0.38 ± 0.02 eV


**CC#CC(O)CC**
* C=C.CC=C=CO, Ea = 2.59 ± 0.01 eV, energy change 1.25 ± 0.01 eV
* CC#C/C=C/C.O, Ea = 3.05 ± 0.01 eV, energy change 0.37 ± 0.01 eV
* C=C=C=CCC.O, Ea = 3.15 ± 0.01 eV, energy change 0.93 ± 0.01 eV
* C/C=C1/OC1CC, Ea = 3.36 ± 0.01 eV, energy change 0.25 ± 0.01 eV
* C#CC.CCC=O, Ea = 3.48 ± 0.01 eV, energy change 0.63 ± 0.01 eV
* CCC1C(C)=C1O, Ea = 3.78 ± 0.09 eV, energy change 0.79 ± 0.01 eV
* CC.CC#CC=O, Ea = 4.03 ± 0.01 eV, energy change 0.64 ± 0.01 eV


**N/C=C(/S)C=O.O=CC#CBr**
* NC(C(=S)C=O)/C(C=O)=C/Br, Ea = 0.80 ± 0.03 eV, energy change -1.50 ± 0.03 eV